Calculated reaction energies (gas phase, no zero-point energy; reactants and products apart; from a machine-learned potential)

{"reactant": "CC=O.CO", "reactions_ev": [{"product": "COC(C)O", "reaction_energy": -0.64, "error": 0.01, "type": "addition"}, {"product": "COC(C)=O.[H][H]", "reaction_energy": -0.29, "error": 0.01}, {"product": "CC(O)CO", "reaction_energy": -0.78, "error": 0.01, "type": "addition"}, {"product": "C.COC=O", "reaction_energy": -0.69, "error": 0.01}]}
{"reactant": "FC#CSOC1CC1", "reactions_ev": [{"product": "O=CCCC(F)=C=S", "reaction_energy": -2.6, "error": 0.03}, {"product": "FC=C=S.O=C1CC1", "reaction_energy": -0.52, "error": 0.02}, {"product": "FC(=C=S)OC1CC1", "reaction_energy": -1.34, "error": 0.03, "type": "[1,3] shift of a group"}]}